Computed reactions and their energies (electronic energies, gas phase; relative to separate molecules; products apart, ions in contact; closed-shell steps only; from a machine-learned potential)

# C=C(CC)SC.NCCNO

| product | reaction energy (kJ/mol) | kind |
|---|---|---|
| CC[C@@H](C[C@@H](N)CNO)SC | -90 ± 3 | addition |

# N#CSSSC1=CC1

| product | reaction energy (kJ/mol) | kind |
|---|---|---|
| C#CCS(=S)SC#N | 11 ± 2 |  |

# C=C(S)CO.CS/C(S)=C\F

| product | reaction energy (kJ/mol) | kind |
|---|---|---|
| CSC(=S)[C@@H](F)C[C@H](S)CO | -135 ± 3 | addition |
| CSC(S)(CF)CC(=S)CO | -113 ± 3 | addition |

# CCP(C)C.COC1(C)NO1

| product | reaction energy (kJ/mol) | kind |
|---|---|---|
| CCP1(C)(C)NOC1(C)OC | 21 ± 3 |  |

# C=C1CC(C)(Cl)C(C)=C1C

| product | reaction energy (kJ/mol) | kind |
|---|---|---|
| CC1=C(C)C(C)=C(CCl)C1 | 9 ± 3 | [1,5] shift of a group |
| C=C1[C@@H]2[C@](C)(Cl)[C@@H](C)[C@]12C | 193 ± 3 |  |

# CCC(=C=C(C)N=S)CN

| product | reaction energy (kJ/mol) | kind |
|---|---|---|
| CC/C(CN)=C1\SN=C1C | -120 ± 9 | ring closure (ring of 4) |
| CC/C(CN)=C1C(C)=[N+]\1[S-] | 56 ± 9 | ring closure (ring of 3) |
| C=N.CCC#C/C(C)=[NH+]/[S-] | 38 ± 9 |  |
| C=C.CC(C#CCN)N=S | 152 ± 9 | loss of ethylene |

# C/C(O)=C(\[SiH2]CO)C(C)C

| product | reaction energy (kJ/mol) | kind |
|---|---|---|
| C/C(O)=C(\C[SiH2]O)C(C)C | -164 ± 3 |  |
| CC(=O)C([SiH2]CO)C(C)C | -53 ± 3 | [1,3] hydrogen shift |
| C/C(O)=C(/C(C)C)[SiH](C)O | -223 ± 3 |  |
| C.C/C=C(/[SiH2]CO)C(C)=O | 23 ± 3 | loss of methane |
| C/C(O)=C(/C(C)C)[SiH]1CO1.[H][H] | 72 ± 3 | loss of hydrogen |
| C.CC(C)C(=C=O)[SiH2]CO | 25 ± 3 | loss of methane |

# CC(C)C(CF)C(C)(C)N

| product | reaction energy (kJ/mol) | kind |
|---|---|---|
| C=C(C(C)C)C(C)(C)N.F | 38 ± 3 | loss of hydrogen fluoride |
| C=C(C)C(CF)C(C)C.N | 53 ± 3 | loss of ammonia |
| CC(C)=N.CC(C)CCF | 47 ± 3 |  |

# CNC([SiH3])C/C(C)=C(\N)SC

| product | reaction energy (kJ/mol) | kind |
|---|---|---|
| CN[C@@H]1C[C-](C)[C@@H](SC)[NH2+][SiH2]1 | 169 ± 3 |  |
| CN[C@@H]([SiH3])C[C@@H](C)C(=N)SC | -22 ± 3 | [1,3] hydrogen shift |
| CNC([SiH3])CC(C)=C=N.CS | 127 ± 3 | loss of methanethiol |
| CN[C@@H]1C[C@@](C)([C@H](N)SC)[SiH2]1 | 4 ± 3 |  |
| CS/C(N)=C(\C)CCN(C)[SiH3] | -57 ± 3 |  |
| C=S.CNC([SiH3])C/C(C)=C\N | 113 ± 3 |  |

# C=C1C[SiH2]NC1Br

| product | reaction energy (kJ/mol) | kind |
|---|---|---|
| C=C1C=[NH+][SiH2]C1.[Br-] | 42 ± 2 | dissociation |
| CC1(Br)[CH-][NH+]=[SiH]C1 | 124 ± 2 |  |
| CC1=CN[SiH](Br)C1 | -162 ± 2 |  |
| Br/C=C1/CN[SiH2]C1 | 31 ± 2 | [1,3] shift of a group |

# C1CC(N2CC2)CO1

| product | reaction energy (kJ/mol) | kind |
|---|---|---|
| [CH-]1C[NH+]1C1CCOC1 | 208 ± 2 | [1,2] hydrogen shift |
| C=CC(CO)N1CC1 | 32 ± 2 |  |
| C=C(CCO)N1CC1 | 21 ± 2 |  |

# C=C(C)OC(C)C(C)=O

| product | reaction energy (kJ/mol) | kind |
|---|---|---|
| C=CC(C)=O.CC(C)=O | 26 ± 2 | loss of acetone |
| C=C1C[C@@](C)(O)[C@H](C)O1 | -20 ± 2 |  |
| C/C=C(\C)OCC(C)=O | 19 ± 2 | [3,3] sigmatropic shift |
| C=C1OC(C)(C)OC1C | -18 ± 2 |  |
| C=C(C)OC(C)C(=C)O | 52 ± 2 | [1,3] hydrogen shift |
| C=C1OC[C@@H](C)O[C@H]1C | 30 ± 2 |  |
| C=C1CO[C@@H](C)[C@H](C)O1 | 29 ± 2 |  |
| C=C(C)O/C(C)=C(\C)O | 51 ± 2 | [1,3] hydrogen shift |